[1,3] hydrogen shift, calculated (gas phase, electronic energies; closed-shell steps only; ±3 kJ/mol)

barrier in kJ/mol
[C-]#[N+]N/C=C(\N)C#N>>C#[N+][N-]/C=C(\N)C#N  233
C[SiH2]CC(=S)C1=C(C)C1>>C[SiH2]/C=C(\S)C1=C(C)C1  232
C=C(CC)N1CC1>>C=C([CH-]C)[NH+]1CC1  323
C=CN/C(F)=C/C>>C/C=C(F)/N=C/C  267
CN/C(C)=C(\N)C(C)N>>CN/C(C)=C(\[NH3+])[C-](C)N  335
CN1[C@@H]2CC[C@@]1(NC(N)=O)C2>>C[NH+]1C2CCC1(/N=C(/N)[O-])C2  209